Calculated reactions, lowest barriers found (gas phase, no zero-point energy; reactants and products apart; from a machine-learned potential)

product, barrier, reaction energy (kcal/mol)

Reactions of CO[C@@H](CCP)[C@@H](N)O
COC(C=O)CCP.N	45.1 ± 0.6	+14.4 ± 0.6
COCCCP.NC=O	84.8 ± 0.6	+4.0 ± 0.6

Reactions of CCOON=O
CCO[N+](=O)[O-]	28.4 ± 2.0	-30.4 ± 0.4
CC=O.O=NO	43.6 ± 0.5	-48.4 ± 0.4
C=C.O=NOO	65.3 ± 0.5	+21.6 ± 0.4

Reactions of C=C(CC)/C(=C/O)C(C)C
CCC1=C(C(C)C)C(O)C1	34.3 ± 0.4	+4.0 ± 0.4
CC[C@@]12C[C@@]1(C(C)C)[C@H]2O	65.7 ± 0.4	+21.7 ± 0.4

Reactions of CNC#COC1CCS1
C1=CSC1.CNC=C=O	30.6 ± 0.7	-7.7 ± 0.6
C=C.CNC#COC=S	62.1 ± 2.1	+22.6 ± 0.6
CNC#COCCC=S	67.3 ± 0.7	+3.9 ± 0.6
C/N=C\[C]OC1CCS1	72.0 ± 0.7	+20.4 ± 0.6

Reactions of C=CC(O)(O)CO
C=CC(=O)CO.O	48.0 ± 0.3	+7.9 ± 0.3
C=O.CC=C(O)O	53.0 ± 0.3	+21.3 ± 0.3
CC1OCC1(O)O	74.2 ± 0.3	+9.8 ± 0.3
C[C@@H]1O[C@]1(O)CO	75.8 ± 0.3	+12.2 ± 0.3
C=C/C(O)=C\O.O	77.0 ± 0.3	+20.1 ± 0.3
C=C=C(O)CO.O	81.0 ± 0.3	+35.4 ± 0.3

Reactions of C=C(Cl)CCl.COC(O)C=O
CO[C@@H](O)[C@H](O)C/C(Cl)=C/Cl	32.9 ± 0.8	-18.1 ± 0.8
C=C(Cl)CO[C@@H](Cl)[C@H](O)OC	41.4 ± 0.8	-10.8 ± 0.8
COC(O)COC/C(Cl)=C\Cl	46.9 ± 0.8	-2.5 ± 0.8

Reactions of CN1CC1(C)CCC(=O)O
C=[N+](C)[C-](C)CCC(=O)O	49.6 ± 0.7	+21.4 ± 0.7
C/N=C\C(C)CCC(=O)O	64.2 ± 2.1	-13.9 ± 0.7
C=NC(C)(C)CCC(=O)O	68.0 ± 2.1	-15.1 ± 0.7
CN1CC1(C)CC=C=O.O	81.0 ± 0.7	+37.5 ± 0.7

Reactions of C=C1OS1.Fn1sccc1=S
FN1S[C@@H]2C=C1SC[C@@]21OS1	37.5 ± 0.8	+0.6 ± 0.8

Reactions of C[C@@H]1C[C@@H]([C@@H](O)Br)N1
Br.C[C@@H]1C[C@@H](C=O)N1	35.0 ± 0.6	+17.0 ± 0.6
C=CC.N=CC(O)Br	67.6 ± 2.1	+16.9 ± 0.6
C=CC(O)Br.CC=N	68.0 ± 2.1	+18.8 ± 0.6
CC1CCN1.O=CBr	95.2 ± 0.6	+20.9 ± 0.6
C[C@@H]1C[C@H](Br)[C@@H](O)N1	98.3 ± 0.7	-17.9 ± 0.6

Reactions of C/N=C(\C#CC(=O)C#N)CF
C=NC(=C=CC(=O)C#N)CF	38.3 ± 0.8	-5.8 ± 0.8

Reactions of CCSC(C)(F)OC(C)=O
C=C(F)SCC.CC(=O)O	45.6 ± 0.7	+17.4 ± 0.7
CC(=O)F.CCSC(C)=O	47.5 ± 0.7	-1.5 ± 0.7
C=C(O)OC(C)(F)SCC	77.3 ± 0.7	+24.2 ± 0.7

Reactions of CC#C/N=C\C=N
CC1=C=NC=CN1	33.4 ± 0.5	+2.5 ± 0.5
CC=C=NC=C=N	56.2 ± 0.5	+2.9 ± 0.5
CC#C/N=C\C#N.[H][H]	105.4 ± 0.5	+21.0 ± 0.5